Calculated relative energies of isomers, kcal/mol (gas phase, electronic energies; best shapes found; ±0.5 kcal/mol)

isomer,energy
C=C(F)C(=C)S,0
FC1CCC1=S,4
FC1=C(S)CC1,7
F[C@]12CC[C@H]1S2,9